Calculated reactions, lowest barriers found (electronic energies, gas phase; reactants and products apart)

reaction, reaction energy, barrier (kcal/mol)
C#CC.SCC1(S)CC1 >> C=C(C)SCC1(S)CC1  -35.2 ± 0.6  51.6 ± 0.6
C#CC.SCC1(S)CC1 >> C/C=C/SC1(CS)CC1  -35.8 ± 0.6  56.5 ± 0.6
C#CC.SCC1(S)CC1 >> C=C(C)SC1(CS)CC1  -36.6 ± 0.6  59.5 ± 0.6
C#CC.SCC1(S)CC1 >> C/C=C/SCC1(S)CC1  -33.5 ± 0.6  65.3 ± 0.7
C#CC.SCC1(S)CC1 >> C=C(C)C(S)C1(S)CC1  -34.5 ± 0.6  75.4 ± 2.1
CC(O)N=C=N.N/C(S)=N\O >> CC(O)NC#N.N/C(S)=N\O  -4.0 ± 0.8  39.4 ± 0.8
CCOC(O)Cl >> CCOC=O.Cl  -3.4 ± 0.4  19.9 ± 0.4
CCOC(O)Cl >> CCO.O=CCl  11.3 ± 0.4  46.4 ± 0.4
CCOC(O)Cl >> C[C@@H]1O[C@@H]1O.Cl  24.0 ± 0.4  61.6 ± 0.4
CCOC(O)Cl >> C=C.OC(O)Cl  19.0 ± 0.4  70.0 ± 0.4
C=C(NC)C(C)(F)CC >> C=C(CC)C(=C)NC.F  16.1 ± 0.6  53.5 ± 0.7
C=C(NC)C(C)(F)CC >> C=C.CN/C(C)=C(/C)F  31.6 ± 0.6  60.9 ± 0.6
C=C(NC)C(C)(F)CC >> CCC(C)(F)/C(C)=N\C  1.6 ± 0.6  65.9 ± 0.6
C=C(NC)C(C)(F)CC >> CC/C(C)=C(\CF)NC  10.7 ± 0.6  70.8 ± 0.6
C=C(NC)C(C)(F)CC >> CN[C@@H]1CCC[C@]1(C)F  -9.3 ± 0.6  112.8 ± 0.9
C=C(NC)C(C)(F)CC >> C=C=NC.CCC(C)F  30.9 ± 0.6  116.4 ± 0.7